Calculated reactions and barriers (electronic energies, gas phase; products apart)

CC#C/C(F)=C1/C[N:1]2[O:2][CH:3]2O1 → CC#C/C(F)=C1/C[NH:1][C:3](=[O:2])O1 (rearrangement): broken N1–O2, C3–H4; formed N1–H4; barrier 1.80 ± 0.09 eV, ΔE -3.03 ± 0.03 eV

---

CC#C/C=C(/N)[C:1](C)([OH:2])[F:3] → CC#C/C=C(/N)[C:1](C)=[O:2].[FH:3] (loss of hydrogen fluoride): broken C1–F3, O2–H4; formed F3–H4; barrier 1.80 ± 0.03 eV, ΔE 0.25 ± 0.03 eV

CC#C/[CH:1]=C(/[NH2:2])[C:3](C)([OH:4])[F:5] → CC#C[CH2:1]C(=[NH:2])[C:3](C)=[O:4].[FH:5] (loss of hydrogen fluoride): broken N2–H6, C3–F5, O4–H7; formed C1–H7, F5–H6; barrier 1.95 ± 0.03 eV, ΔE 0.47 ± 0.03 eV

CC(F)(/[C:2](N)=C\C#[C:1]C)[OH:3] → C[C@]1(F)[C@:2](N)(C=C=[CH:1]C)[O:3]1 (rearrangement): broken O3–H4; formed C1–H4, C2–O3; barrier 1.97 ± 0.03 eV, ΔE 0.65 ± 0.03 eV

CC#C/[CH:1]=C(\C(C)(O)F)[NH2:2] → CC#C[CH2:1]C(C(C)(O)F)=[NH:2] ([1,3] hydrogen shift): broken N2–H3; formed C1–H3; barrier 2.88 ± 0.03 eV, ΔE -0.12 ± 0.03 eV

---

CC/C(=C(\C[SiH3])C(O)=[NH:2])[NH2:1] → CCC(/C(C[SiH3])=C(/O)[NH2:2])=[NH:1] ([1,5] hydrogen shift): broken N1–H3; formed N2–H3; barrier 0.52 ± 0.03 eV, ΔE 0.31 ± 0.03 eV

CC/C(N)=C(\C[SiH3])C(=[NH:1])[OH:2] → CC/C(N)=C(\C[SiH3])C([NH2:1])=[O:2] ([1,3] hydrogen shift): broken O2–H3; formed N1–H3; barrier 1.26 ± 0.03 eV, ΔE -0.62 ± 0.03 eV

CC/C(=C(\C[SiH3])[C:2](=N)[OH:3])[NH2:1] → CCC(C(C[SiH3])=[C:2]=N)=[NH:1].[OH2:3] (loss of water): broken N1–H4, C2–O3; formed O3–H4; barrier 2.19 ± 0.03 eV, ΔE 1.37 ± 0.03 eV

CC/C(=C(/C(=N)O)[CH2:2][SiH3:3])[NH2:1] → CCC(C(C(=N)O)=[CH2:2])=[NH:1].[SiH4:3] (fragmentation): broken N1–H4, C2–Si3; formed Si3–H4; barrier 3.58 ± 0.03 eV, ΔE 1.46 ± 0.03 eV